[1,3] shift of a group, calculated (electronic energies, gas phase; closed-shell steps only; from a machine-learned potential)

barrier, reaction energy in kJ/mol
CC1=N[C@H]2[C@H](Cl)[C@H]2CC1 | C[C@]12CC[C@H]1[C@@H](Cl)C=N2 | 226 ± 9 | -14 ± 3
CCC(C)(N=C=O)OC | CC/C(C)=N\C(=O)OC | 362 ± 9 | -16 ± 3
O=C=CC1([SiH3])CC1 | O=C([SiH3])C=C1CC1 | 274 ± 2 | 47 ± 2
CCC(O)CC=C=NF | CC[C@H](O)C[C@@H](F)C#N | 120 ± 9 | -285 ± 3
CCC(=N)OCOC | CCC(=O)NCOC | 206 ± 2 | -67 ± 2
CC1(C)C2=CCCC1=CC2 | CC(C)=C1CCC=C2CC21 | 131 ± 2 | -120 ± 2
CCCN1NC1=S | CCCN1SC1=N | 75 ± 9 | -67 ± 2
C=C1N=C(C)C(=O)O1 | CC1=NC(=O)CC1=O | 324 ± 2 | -3 ± 2
CO/C(N)=C1\C=CSC1 | CC1(C(N)=O)C=CSC1 | 181 ± 9 | -139 ± 3
C1=C2COP(O2)S1 | O=C1COP2SC12 | 201 ± 2 | -137 ± 2